Lowest calculated barriers found (gas phase, electronic energies; relative to the pair in contact; products in contact; ±0.6 kcal/mol)

Start: CC(=O)OCC#N.[C-]#N

| product | barrier (kcal/mol) | reaction energy (kcal/mol) | kind |
|---|---|---|---|
| CC([O-])(C#N)OCC#N | 13.3 | +2.4 | addition |
| C#N.C=C([O-])OCC#N | 19.0 | +8.8 | hydrogen transfer between molecules |
| CC(=O)OC/[C-]=N\C#N | 45.3 | +31.6 | addition |